Calculated reactions, lowest barriers found (electronic energies, gas phase; products apart; closed-shell steps only)

reaction, barrier, reaction energy (kcal/mol)
NSC(=O)NC(=S)C(N)F>>F.NSC(=O)/N=C(\[S-])C=[NH2+]  25.6 ± 0.7  29.0 ± 0.7
NSC(=O)NC(=S)C(N)F>>NSC(=O)/N=C(/S)C(N)F  40.7 ± 0.7  9.4 ± 0.7
NSC(=O)NC(=S)C(N)F>>NS/C(O)=N\C(=S)C(N)F  41.2 ± 0.7  13.7 ± 0.7
NSC(=O)NC(=S)C(N)F>>NS[C@@]1(O)NC(=S)[C@@H](F)N1  45.7 ± 0.7  6.0 ± 0.7
NSC(=O)NC(=S)C(N)F>>F.N=CC(=S)NC(=O)SN  46.5 ± 0.7  11.3 ± 0.7
NSC(=O)NC(=S)C(N)F>>NSC(=O)N/C(S)=C(\N)F  67.5 ± 0.7  6.8 ± 0.7
O=C(O)CCC1CCC1>>C=C.C=CCCC(=O)O  67.4 ± 2.0  22.2 ± 0.4
O=C(O)CCC1CCC1>>C=C(O)O.C=C1CCC1  73.0 ± 0.4  50.5 ± 0.4
O=C(O)CCC1CCC1>>CCC1CCC1.O=C=O  75.3 ± 0.4  -4.8 ± 0.4
O=C(O)CCC1CCC1>>OC1(O)CC[C@@H]2CC[C@@H]21  82.7 ± 0.4  6.9 ± 0.4
O=C(O)CCC1CCC1>>O=C1CCCCCCO1  84.2 ± 0.4  -6.2 ± 0.4
O=C(O)CCC1CCC1>>OC(O)CCC1=CCC1  84.6 ± 0.4  29.1 ± 0.4
O=C(O)CCC1CCC1>>C=CC1CCC1.O[C]O  91.6 ± 0.4  72.3 ± 0.4
C=CCC(CC(F)F)C(=O)O>>C=CCC(/C=C/F)C(=O)O.F  71.1 ± 0.8  22.3 ± 0.8
C=CCC(CC(F)F)C(=O)O>>CC1CC(CC(F)F)=C(O)O1  72.2 ± 0.8  10.6 ± 0.8
C=CCC(CC(F)F)C(=O)O>>C=CCC(CC(F)F)=C(O)O  77.9 ± 0.8  21.1 ± 0.8
C=CCC(CC(F)F)C(=O)O>>C=CCCCC(F)F.O=C=O  81.6 ± 0.8  -5.8 ± 0.8
C=CCC(CC(F)F)C(=O)O>>C[C@@H]1C[C@H](C(=O)O)CC1(F)F  94.0 ± 0.9  -22.7 ± 0.8
C=CCC(CC(F)F)C(=O)O>>C[C@@H]1C[C@@H](C(=O)O)[C@H]1C(F)F  99.7 ± 0.8  0.2 ± 0.8
C=CCC(CC(F)F)C(=O)O>>O=C(O)[C@@H]1CCC[C@@H]1C(F)F  105.3 ± 0.8  -17.7 ± 0.8
FC1=C(F)N=CCC1>>FC1=NC=CCC1F  41.9 ± 0.6  -6.4 ± 0.6
FC1=C(F)N=CCC1>>FC1=CCCN=C1F  44.9 ± 0.6  -5.6 ± 0.6
FC1=C(F)N=CCC1>>C=C/N=C(/F)C(=C)F  46.5 ± 0.6  14.2 ± 0.6
FC1=C(F)N=CCC1>>FC1=NC[C@@H]2C[C@]12F  62.8 ± 0.6  7.1 ± 0.6
O=C(O)CCOC(F)(F)F>>C=CC(=O)O.OC(F)(F)F  64.1 ± 0.7  14.6 ± 0.7
O=C(O)CCOC(F)(F)F>>O=C(F)F.O=C(O)CCF  72.1 ± 0.7  12.1 ± 0.7
O=C(O)CCOC(F)(F)F>>OC(O)=CCOC(F)(F)F  73.6 ± 0.7  24.8 ± 0.7
O=C(O)CCOC(F)(F)F>>CCOC(F)(F)F.O=C=O  77.2 ± 0.7  -6.5 ± 0.7
O=C(O)CCOC(F)(F)F>>O.O=C=CCOC(F)(F)F  79.9 ± 0.7  38.3 ± 0.7
O=C(O)CCOC(F)(F)F>>OC1(O)CC1OC(F)(F)F  90.5 ± 0.7  39.2 ± 0.7
O=C(O)C(CCO)CB(O)O>>OB(O)CC1CCOC1(O)O  40.8 ± 0.8  5.8 ± 0.8
O=C(O)C(CCO)CB(O)O>>OCCC1CB(O)OC1(O)O  51.8 ± 0.8  13.1 ± 0.8
O=C(O)C(CCO)CB(O)O>>O.O=C1OB(O)CC1CCO  54.6 ± 0.8  14.6 ± 0.8
O=C(O)C(CCO)CB(O)O>>C=CC(CB(O)O)C(=O)O.O  75.2 ± 0.8  17.0 ± 0.8
O=C(O)C(CCO)CB(O)O>>C=CO.OB(O)CC=C(O)O  78.4 ± 0.8  49.5 ± 0.8
O=C(O)C(CCO)CB(O)O>>O=C=O.OCCCCB(O)O  79.1 ± 0.8  1.9 ± 0.8
O=C(O)C(CCO)CB(O)O>>C=C(CB(O)O)C(=O)O.CO  90.6 ± 0.8  28.2 ± 0.8
O=C(O)C(CCO)CB(O)O>>C=O.CC(CB(O)O)C(=O)O  98.5 ± 0.8  19.8 ± 0.8